Lowest calculated barriers found (gas phase, electronic energies; products apart; closed-shell steps only)

reaction, barrier, reaction energy (kJ/mol)
CO/C=C\C(C)(C)N>>C=CC(C)(C)N.C=O,338 ± 9,44 ± 2
CO/C=C\C(C)(C)N>>COCC1NC1(C)C,360 ± 2,40 ± 2